Lowest calculated barriers found (gas phase, electronic energies; relative to separate molecules)

**C=C/C=C/OC.FC(F)(F)OCS**

| product | barrier (kJ/mol) | reaction energy (kJ/mol) |
|---|---|---|
| C/C=C/C(OC)SCOC(F)(F)F | 154 ± 4 | -79 ± 4 |
| COC/C=C\CSCOC(F)(F)F | 177 ± 4 | -67 ± 4 |
| COC/C=C\CC(S)OC(F)(F)F | 243 ± 9 | -69 ± 4 |
| C=CC[C@@H](OC)[C@H](S)OC(F)(F)F | 323 ± 4 | -78 ± 4 |